Loss of carbon monoxide, calculated (electronic energies, gas phase; products apart; closed-shell steps only; from a machine-learned potential, ±3 kJ/mol)

(barrier, reaction energy; kJ/mol)
O=C([SiH3])OC(=O)C(=O)Br → O=C(Br)C(=O)O[SiH3].[C-]#[O+]: 39, -103
O=CSC1=NC1 → S=C1CN1.[C-]#[O+]: 121, -4
C[C@H]1O[C@@H]1CSC=O → C[C@H]1O[C@@H]1CS.[C-]#[O+]: 253, 28
CC(C)(C)C(O)(C=O)C(N)=O → CC(C)(C)/C(O)=C(\N)O.[C-]#[O+]: 268, 127
C=C(C=O)/C=C(\O)CCC → C=C=CC(O)CCC.[C-]#[O+]: 292, 117
CCC1(N=O)CN=CC1=C=O → CCC1(N=O)C=CN=C1.[C-]#[O+]: 355, 31